Easiest reactions found, calculated (gas phase, electronic energies; products apart, ions in contact; closed-shell steps only; machine-learned potential)

COC([O-])(O)/C=C/P(C)C
1. CO.CP(C)/C=C/C(=O)[O-]; barrier 11.6 ± 0.7 kcal/mol, ΔE -26.7 ± 0.7 kcal/mol  (loss of methanol)
2. COC(=O)C(O)[CH-]P(C)C; barrier 17.4 ± 0.7 kcal/mol, ΔE 7.7 ± 0.7 kcal/mol  ([1,2] shift of a group)
3. C=CP(C)C.COC(=O)[O-]; barrier 33.5 ± 0.7 kcal/mol, ΔE -23.1 ± 0.7 kcal/mol

SC[C@@H]1CO[C@@H]2CC(S)=C1C2
1. [S-]C[C@@H]1CO[C@@H]2CC(=[SH+])[C@H]1C2; barrier 18.1 ± 0.8 kcal/mol, ΔE 12.4 ± 2.1 kcal/mol  ([1,4] hydrogen shift)
2. S[C@]12C[C@@H]3C[C@@H]1[C@@H](CO3)CS2; barrier 81.0 ± 0.8 kcal/mol, ΔE 56.1 ± 0.8 kcal/mol
3. C=C(CS)C1=C(S)CC(O)C1; barrier 88.9 ± 0.8 kcal/mol, ΔE -30.3 ± 0.8 kcal/mol

C=C(CC)N[C@@H]1C[C@@H]1Cl
1. CC/C(C)=[NH+]/C1C=C1.[Cl-]; barrier 55.2 ± 0.6 kcal/mol, ΔE 23.4 ± 0.6 kcal/mol  (loss of chloride)
2. CCC(=N)CC/C=C\Cl; barrier 55.5 ± 0.6 kcal/mol, ΔE -16.6 ± 0.6 kcal/mol
3. C=CC(Cl)CC(=N)CC; barrier 58.2 ± 0.7 kcal/mol, ΔE -15.7 ± 0.6 kcal/mol
4. CC/C(C)=N\[C@@H]1C[C@@H]1Cl; barrier 65.5 ± 0.6 kcal/mol, ΔE -2.4 ± 0.6 kcal/mol  ([1,3] hydrogen shift)
5. C=C(CC)N/C(C)=C\Cl; barrier 69.2 ± 0.6 kcal/mol, ΔE -11.4 ± 0.6 kcal/mol

CCC(N)(CC#N)C1CSC1
1. C=C=N.CCC(=N)C1CSC1; barrier 53.1 ± 0.8 kcal/mol, ΔE 44.2 ± 0.8 kcal/mol
2. C=C(CS)C(N)(CC)CC#N; barrier 62.5 ± 2.1 kcal/mol, ΔE 2.2 ± 0.8 kcal/mol
3. C/C=C(\CC#N)C1CSC1.N; barrier 78.8 ± 0.8 kcal/mol, ΔE 17.5 ± 0.8 kcal/mol  (loss of ammonia)
4. CCC1(C2CSC2)CC(=N)N1; barrier 89.9 ± 0.8 kcal/mol, ΔE 12.8 ± 0.8 kcal/mol
5. C[C@@H]1N[C]C[C@]1(N)C1CSC1; barrier 92.2 ± 0.8 kcal/mol, ΔE 39.3 ± 0.8 kcal/mol
6. C1CSC1.CC/C(N)=C\C#N; barrier 96.3 ± 0.8 kcal/mol, ΔE 16.4 ± 0.8 kcal/mol
7. CC.N#CCC(=N)C1CSC1; barrier 102.6 ± 0.8 kcal/mol, ΔE 19.9 ± 0.8 kcal/mol  (loss of ethane)

CC1=CC(C)(S)N=C1C
1. CC1=C(C)[C@@H]2S[C@]2(C)N1; barrier 29.9 ± 0.6 kcal/mol, ΔE 2.6 ± 0.6 kcal/mol
2. Cc1cc(C)n(S)c1C; barrier 40.5 ± 0.6 kcal/mol, ΔE 1.9 ± 0.6 kcal/mol  ([1,5] shift of a group)
3. CC1=C(C)C(C)C(S)=N1; barrier 45.8 ± 0.6 kcal/mol, ΔE -0.2 ± 0.6 kcal/mol  ([1,5] shift of a group)
4. Cc1cc(S)n(C)c1C; barrier 56.7 ± 0.6 kcal/mol, ΔE -4.5 ± 0.6 kcal/mol  ([1,5] shift of a group)

CCOCC(C)N
1. C=CCOCC.N; barrier 72.3 ± 0.5 kcal/mol, ΔE 18.7 ± 0.5 kcal/mol  (loss of ammonia)
2. CCO[CH-]C(C)[NH3+]; barrier 73.0 ± 0.5 kcal/mol, ΔE 69.8 ± 0.5 kcal/mol  ([1,3] hydrogen shift)
3. C=C.CC(N)CO; barrier 73.1 ± 0.5 kcal/mol, ΔE 16.9 ± 0.5 kcal/mol  (loss of ethylene)
4. C=C(C)N.CCO; barrier 77.1 ± 0.5 kcal/mol, ΔE 10.5 ± 0.5 kcal/mol  (loss of ethanol)
5. C.CCOCC=N; barrier 87.6 ± 2.1 kcal/mol, ΔE 17.8 ± 0.5 kcal/mol  (loss of methane)
6. C=CN.C=O.CC; barrier 100.7 ± 0.5 kcal/mol, ΔE 32.9 ± 0.5 kcal/mol
7. CCOCC(C)=N.[H][H]; barrier 102.4 ± 0.5 kcal/mol, ΔE 27.4 ± 0.5 kcal/mol  (loss of hydrogen)

C=CN(C)C(C)(N)NC
1. C/C=N/C.CNC(C)=N; barrier 34.5 ± 0.7 kcal/mol, ΔE 1.2 ± 0.6 kcal/mol
2. C/C=N/C.C=C(N)NC; barrier 46.1 ± 0.7 kcal/mol, ΔE 11.1 ± 0.6 kcal/mol
3. C=CN(C)C(C)=N.CN; barrier 55.5 ± 0.6 kcal/mol, ΔE 7.0 ± 0.6 kcal/mol  (loss of methylamine)
4. C=CN(C)/C(C)=N\C.N; barrier 61.2 ± 0.6 kcal/mol, ΔE 9.8 ± 0.6 kcal/mol  (loss of ammonia)

CN[C@@H](CN)[C@@H](C)PC
1. C=C(NC)C(C)PC.N; barrier 79.5 ± 0.6 kcal/mol, ΔE 6.0 ± 0.6 kcal/mol  (loss of ammonia)
2. C/N=C(/C)C(C)PC.N; barrier 95.6 ± 0.6 kcal/mol, ΔE 6.7 ± 0.6 kcal/mol  (loss of ammonia)
3. C=N.CNCC(C)PC; barrier 103.6 ± 0.6 kcal/mol, ΔE 23.1 ± 0.6 kcal/mol